Isomers by computed energy, kcal/mol (gas phase, no zero-point energy; best shapes found)

COS(=O)(=O)OCc1ccc(Cl)cc1 < C=C1C=CC(Cl)=CC1OS(=O)(=O)OC < COS(=O)(=O)OCC1=CCC(Cl)=C=C1
0.0, 31.3 ± 1.0, 77.1 ± 1.0

C[C@H]1CCNO[C@@H]1C < CC1CCNOCC1 < C/C=C/CNOCC
0.0, 5.4 ± 0.6, 22.7 ± 0.6

C[C@H]1CC[C@](C)(O)C1 < CC1COC(C)(C)C1 < C[C@H]1CC[C@@H](CO)C1 < C[C@H]1COC[C@@H](C)C1 < C[C@H]1COC[C@H](C)C1 < C=C(C)CC(C)CO < CC1(C)CC(CO)C1 < C[C@H](CO)[C@H]1C[C@H]1C
0.0, 5.4 ± 0.3, 5.7 ± 0.3, 6.3 ± 0.3, 7.5 ± 0.3, 17.9 ± 0.3, 22.1 ± 0.3, 26.2 ± 0.3

OC1N=C(CBr)CN1 < N/C=C(CBr)\N=C/O < NC/C(CBr)=N\C=O < N/C=C(CBr)/N=C\O < O/C=N\C1(CBr)CN1
0.0, 4.2 ± 0.6, 5.4 ± 0.6, 6.8 ± 0.6, 15.8 ± 0.6

CC1=C[C@H](C)[C@@H](C)N[C@H]1C < C/C=N\[C@H](C)[C@@H](C)/C=C/C < C=CN[C@@H](C)[C@H](C)/C=C\C < CC1=C[C-](C)[C@@H](C)[NH2+][C@H]1C
0.0, 19.4 ± 0.7, 22.5 ± 0.7, 58.7 ± 0.7

CC1(C)OC(ON)CP1 < CC(C)=PCC(O)ON < C=C(C)PCC(O)ON < C=C(C)OC(CP)ON
0.0, 10.3 ± 0.6, 12.6 ± 0.6, 22.3 ± 0.6

CC1(CCl)C=CCN=N1 < CC1(CCl)C=C[CH-][NH+]=N1 < C[C@]1(CCl)[C@H]2CC=NN21 < C[C@]12N=NCC[C@H]1[C@@H]2Cl
0.0, 4.3 ± 0.6, 6.1 ± 0.6, 9.8 ± 0.6

CC(CBr)C(=O)Cl < CCC(Br)C(=O)Cl < CCC(Cl)C(=O)Br < CC/C(Br)=C(/O)Cl < CC/C(Br)=C(\O)Cl < CC[C@H]1O[C@@]1(Cl)Br
0.0, 2.6 ± 0.5, 3.5 ± 0.5, 18.1 ± 0.5, 20.9 ± 0.5, 34.6 ± 0.5

C=C(C)C(O)(CS)NC(C)=O < C=C1CSC[C@]1(O)N[C@@H](C)O < C=C(C)[C@](O)(C=S)N[C@@H](C)O
0.0, 15.7 ± 0.8, 31.6 ± 0.8

CC(O)N=C=O < O=C1CC(O)N1 < N=C(O)CC=O < C=C(O)/N=C/O < C=C(O)/N=C\O < OC1=NC(O)C1 < OC1(O)CC=N1
0.0, 8.0 ± 0.4, 8.4 ± 0.4, 17.2 ± 0.4, 18.4 ± 0.4, 24.3 ± 0.4, 29.9 ± 0.4